Calculated reactions (gas phase, electronic energies; closed-shell steps only)

reaction, barrier (kcal/mol)
CC1=CC(=O)C(=O)S1>>CC(=S)C=C=O.[C-]#[O+],35.1 ± 0.6
CC1=CC(=O)C(=O)S1>>CC(=S)/C=C1/OC1=O,54.2 ± 0.6
CC1=CC(=O)C(=O)S1>>CC1SC(=O)C1=C=O,85.9 ± 2.1
CC1=CC(=O)C(=O)S1>>CC#CC(=O)C(=O)S,98.8 ± 0.6
C#CN(CC)OC(=C)C>>CCN=C=CCC(C)=O,12.4 ± 0.6
C#CN(CC)OC(=C)C>>C=C.C=C=NOC(=C)C,49.7 ± 0.7
CCC(C)=C=C(Br)CO>>Br.C/C=C(\C)C#CCO,38.0 ± 0.7
CCC(C)=C=C(Br)CO>>Br.C=C(C#CCO)CC,38.4 ± 0.6
CCC(C)=C=C(Br)CO>>Br.C/C=C(/C)C#CCO,44.7 ± 0.6
CCC(C)=C=C(Br)CO>>C=O.CCC(C)C#CBr,51.5 ± 0.7
CCC(C)=C=C(Br)CO>>C=C.CC#CC(Br)CO,58.4 ± 0.7
CCC(C)=C=C(Br)CO>>CCC(C)C1=C(Br)CO1,77.9 ± 0.7
O=C=C=NC1(S)CSN1>>N#CC=O.SC1=CSN1,22.1 ± 0.8
O=C=C=NC1(S)CSN1>>O=C=C=NC1([S-])CS[NH2+]1,26.9 ± 0.6
O=C=C=NC1(S)CSN1>>N#CC(=O)SCC(=N)S,34.0 ± 2.1
O=C=C=NC1(S)CSN1>>C=[S+]N/C(S)=N/C#C[O-],38.2 ± 2.1
O=C=C=NC1(S)CSN1>>O=C=C1N=C(S)CSN1,41.8 ± 2.1
O=C=C=NC1(S)CSN1>>NSCC(=S)N=C=C=O,46.5 ± 0.7
O=C=C=NC1(S)CSN1>>CSNC(=S)N=C=C=O,74.4 ± 0.7
C=C(C)C(=C)/N=C(\C)F>>C=C(F)/N=C(\C)C(=C)C,44.4 ± 0.6
C=C(C)C(=C)/N=C(\C)F>>C=C(C)C1=NC(F)CC1,86.0 ± 0.6
O=C(O)C[C@@H]1CC[C@H]1c1ccco1>>C[C@@H]1CC[C@H]1c1ccco1.O=C=O,78.5 ± 0.5
O=C(O)C[C@@H]1CC[C@H]1c1ccco1>>O.O=C=C[C@@H]1CC[C@H]1c1ccco1,79.1 ± 0.5
OB(O)[C@@H]1CC[C@@H]1c1cccs1>>O[B-](O)=CCC/C=C1/C=CC=[S+]1,46.6 ± 2.2
OB(O)[C@@H]1CC[C@@H]1c1cccs1>>OB1O[C@]2(CC=CS2)[C@H]2CC[C@@H]12,62.0 ± 0.8
OB(O)[C@@H]1CC[C@@H]1c1cccs1>>OB(O)[C@@H]1CCC=C2C=C[C@H]1S2,70.5 ± 2.2
C/C=C/C(C)(C)C(=N)N>>C/C=C/C(C)(C)C#N.N,63.7 ± 0.6
C/C=C/C(C)(C)C(=N)N>>C[C@@H]1N[C@@]2(N)[C@@H]1C2(C)C,72.4 ± 2.1
C/C=C/C(C)(C)C(=N)N>>CC1CC(C)(C)C(N)=N1,88.3 ± 0.8
C/C=C/C(C)(C)C(=N)N>>C/C=C/C(C)C.N=C=N,99.8 ± 0.6
C=NCSC(CC)CC>>C=NC.CCC(=S)CC,39.6 ± 0.6
C=NCSC(CC)CC>>C/C=C\CC.C=NCS,70.8 ± 0.6
C=NCSC(CC)CC>>[CH]NCSC(CC)CC,87.4 ± 0.6
C=NCSC(CC)CC>>CCC1CCCNCS1,88.8 ± 0.6
C=NCSC(CC)CC>>CC[C@@H]1SCNC[C@H]1C,90.5 ± 0.6
CC(=O)NC1CCC1>>C/C(O)=N\C1CCC1,44.5 ± 0.6
CC(=O)NC1CCC1>>C=C(O)NC1CCC1,67.1 ± 0.6
CC(=O)NC1CCC1>>C=C=O.NC1CCC1,76.3 ± 0.6
CC(=O)NC1CCC1>>C=CC(C)NC(C)=O,81.9 ± 2.1
CC(=O)NC1CCC1>>C.O=C=NC1CCC1,85.7 ± 0.6
CC(=O)NC1CCC1>>CCC/C=N/C(C)=O,85.8 ± 0.6
CC(=O)NC1CCC1>>CC(=O)CCCC=N,86.5 ± 0.6
CC(=O)NC1CCC1>>C1=CCC1.CC(N)=O,93.8 ± 0.6
C[C@@H]1N(C)O[C@H](C)[C@@]1(O)S>>C[C@H]1ON(C)[C@@H](C)C1=S.O,38.6 ± 0.7
C/C=C(\C)NC(=O)O>>C/C=C(\C)N.O=C=O,43.0 ± 0.6
C/C=C(\C)NC(=O)O>>C/C=C(\C)N=C=O.O,56.4 ± 0.6
C/C=C(\C)NC(=O)O>>CC/C(C)=N/C(=O)O,67.8 ± 0.6
C/C=C(\C)NC(=O)O>>C=C=CC.N=C(O)O,73.4 ± 0.6